Lowest calculated barriers found (gas phase, no zero-point energy; products apart, ions in contact; closed-shell steps only; from a machine-learned potential, ±0.6 kcal/mol)

# C=C=C1NSC1/C=N/C
  C=C[C@]12NS[C@H]1[C@@H]2N=C   barrier 53 kcal/mol   reaction energy -2 kcal/mol

* * *

# C/N=C(\[C@H](C)N)[C@H](C)Br
  C=N/C(=C\C)C(C)[NH3+].[Br-]   barrier 45 kcal/mol   reaction energy 9 kcal/mol  (loss of bromide)
  Br.C=C/C(=N/C)C(C)N   barrier 52 kcal/mol   reaction energy 24 kcal/mol  (loss of hydrogen bromide)
  CN/C(=C(/C)Br)C(C)N   barrier 64 kcal/mol   reaction energy 5 kcal/mol  ([1,3] hydrogen shift)

* * *

# C=NO[C@H]1CO[C@H](C)O1
  C#N.C[C@H]1OC[C@H](O)O1   barrier 57 kcal/mol   reaction energy -26 kcal/mol  (loss of hydrogen cyanide)
  CC1OC=CO1.CN=O   barrier 66 kcal/mol   reaction energy 37 kcal/mol
  C=COCC(O)ON=C   barrier 68 kcal/mol   reaction energy 15 kcal/mol
  C=NOCC=O.CC=O   barrier 76 kcal/mol   reaction energy 21 kcal/mol  (loss of acetaldehyde)

* * *

# C#C[C@H](C(N)=O)[C@H](O)NC=C
  C#CC(C=O)C(N)=O.CC=N   barrier 36 kcal/mol   reaction energy 16 kcal/mol
  C=C=CC(O)NC=C.N=C=O   barrier 60 kcal/mol   reaction energy 19 kcal/mol  (loss of isocyanic acid)
  C#CC(/C=N/C=C)C(N)=O.O   barrier 65 kcal/mol   reaction energy 16 kcal/mol  (loss of water)
  C=CNC(O)c1ccoc1N   barrier 72 kcal/mol   reaction energy -13 kcal/mol

* * *

# O=C[CH+]c1ccccc1
  [O+]#CCc1ccccc1   barrier 23 kcal/mol   reaction energy -21 kcal/mol  ([1,2] hydrogen shift)
  [CH]O[CH+]c1ccccc1   barrier 63 kcal/mol   reaction energy 58 kcal/mol  ([1,2] shift of a group)
  O=CC1[C+]2C=CC1C=C2   barrier 75 kcal/mol   reaction energy 71 kcal/mol  (ring closure (ring of 5))

* * *

# FC(F)(F)[CH+]c1ccccc1
  F[C+](F)C(F)c1ccccc1   barrier 38 kcal/mol   reaction energy 25 kcal/mol  ([1,2] shift of a group)

* * *

# c1ccc([CH+]C2CO2)cc1
  C=[O+]/C=C/c1ccccc1   barrier 20 kcal/mol   reaction energy -1 kcal/mol  (ring opening)
  C1=[O+]CC1c1ccccc1   barrier 25 kcal/mol   reaction energy -5 kcal/mol  ([1,2] shift of a group)
  c1ccc(CC2=[O+]C2)cc1   barrier 26 kcal/mol   reaction energy 4 kcal/mol  ([1,2] hydrogen shift)
  C=C/[O+]=C/c1ccccc1   barrier 38 kcal/mol   reaction energy -22 kcal/mol
  C#C.C=[O+]c1ccccc1   barrier 119 kcal/mol   reaction energy 35 kcal/mol  (loss of acetylene)

* * *

# C=CC[CH+]c1ccccc1
  C=CC1CC12C=C[CH+]C=C2   barrier 19 kcal/mol   reaction energy 4 kcal/mol
  [CH2+]/C=C/Cc1ccccc1   barrier 35 kcal/mol   reaction energy 2 kcal/mol
  C1=C[C@H]2C[C@@H]3C[C@@H]3C2=C[CH+]1   barrier 37 kcal/mol   reaction energy -1 kcal/mol